Reactions found by calculation (gas phase, no zero-point energy; products apart; ±0.7 kcal/mol)

CCCC1(CC)N[CH2:1][C:2]1=O → CCC[C@]1(CC)[NH+]=[CH:1][C@H:2]1[O-] ([1,2] hydrogen shift): broken C1–H3; formed C2–H3; Ea = 53 kcal/mol, ΔE 49 kcal/mol

CCC[C:1]1(CC)[NH:2][CH2:3][C:4]1=O → CCC[C:1](CC)=[NH:2].O=[C:4]=[CH2:3] (retro-[2+2] cycloaddition): broken C1–C4, N2–C3; Ea = 54 kcal/mol, ΔE 12 kcal/mol

CC[CH2:1][C:2]1(CC)C(=O)C[NH:3]1 → CC/[CH:1]=[C:2](/CC)C(=O)C[NH2:3] (rearrangement): broken C1–H4, C2–N3; formed N3–H4; Ea = 71 kcal/mol, ΔE -6 kcal/mol

CCC[C:1]1([CH2:2]C)C(=O)C[NH:3]1 → CCC[C@H:1]1C(=O)C[NH:3][C@H:2]1C (rearrangement): broken C1–N3, C2–H4; formed C1–H4, C2–N3; Ea = 97 kcal/mol, ΔE -17 kcal/mol